Calculated relative energies of isomers, kJ/mol (electronic energies, gas phase; best shapes found; ±3 kJ/mol)

isomer,energy
CCOC(C)(C#N)OCC,0
CCOC/C(=N\C)C(C)=O,22
C=C(OCC)/C(CO)=N/C,73
CCOC1(C)OC/C1=N\C,86

---

isomer,energy
O=N/C(C(=O)CO)=C(/S)Cl,0
CO/C(O)=C(\N=O)C(=S)Cl,7
O=N/C(C(=S)Cl)=C(\O)CO,8
O/N=C(/C(=S)Cl)C1(O)CO1,24
O=N/C(=C(/S)Cl)C1(O)CO1,84

---

isomer,energy
CC(=N)/C(C)=C/SS,0
C[C@H]1[C@H]2N[C@]1(C)SS2,16
CC1=C(C)C(SS)N1,66
CC1NC2S(=S)C12C,102
CC1=[NH+][C@H]([S-])[C@]1(C)S,116

---

isomer,energy
CN(C)CCS(C)(=O)=O,0
CS(=O)CC[N+](C)(C)[O-],230
CS(=O)C[CH-][N+](C)(C)O,391

---

isomer,energy
CN(C)[C@H](O)C[C@@H]1CO1,0
C[N+](C)([O-])CCC1CO1,196
C[N+]1(C)CCC(C[O-])O1,229
C[N+]1(C)CCC([O-])CO1,241
C[N+]1(C)CC[CH-]OCO1,412

---

isomer,energy
C[C@H]1[C@@H]2C[C@](C)(F)[C@H]1C[C@H]2O,0
C[C@H]1[C@H]2C[C@@H]1[C@@](C)(F)C[C@@H]2O,59
C[C@@H]1[C@@H](C(C)(C)F)C[C@H]1C=O,76
C[C@H]1CC[C@@H]1[C@@](C)(F)CC=O,91

---

isomer,energy
CCC(=N)CCF,0
C/C=C(/N)CCF,14
NC1(CCF)CC1,63

---

isomer,energy
CNC1(C)OCC(=O)CN1C,0
C/N=C(/C)N(C)CC(=O)CO,28
C/N=C(\C)OCC(=O)CNC,28
C=C(NC)OCC(=O)CNC,71

---

isomer,energy
C=CC(SC)=C1C(=O)NC1=O,0
CSC1=CCN=C(O)C1=C=O,10
C=C=C(SC)C(=C=O)C(=N)O,136
C#C/C(SC)=C(\C=O)C(=N)O,153

---

isomer,energy
CCC1NC(C)(C)NC1=O,0
CCCN/C(C)=N/C(C)=O,38
CCCNC(C)(C)N=C=O,54
CC/C=[NH+]/C(C)(C)/N=C/[O-],242